Calculated barriers (electronic energies, gas phase; relative to separate molecules; closed-shell steps only)

{
 "reactant": "C=C(BO)C(C)CC",
 "reactions_ev": [
  {
   "product": "C/C=C(\\C)BO.C=C",
   "barrier": 2.5,
   "error": 0.02,
   "type": "loss of ethylene"
  },
  {
   "product": "C/C=C(/C)BO.C=C",
   "barrier": 2.53,
   "error": 0.02,
   "type": "loss of ethylene"
  },
  {
   "product": "CC[C@@H](C)[C@@]1(C)BO1",
   "barrier": 2.74,
   "error": 0.03
  },
  {
   "product": "C=CC(C)CCBO",
   "barrier": 3.19,
   "error": 0.02
  },
  {
   "product": "C[C@@H]1CCC[C@@H]1BO",
   "barrier": 3.99,
   "error": 0.02
  },
  {
   "product": "C=C(BO)CC(C)C",
   "barrier": 5.77,
   "error": 0.09
  }
 ]
}

{
 "reactant": "C=C(S)[C@@H](OSCN)[C@H](C)N",
 "reactions_ev": [
  {
   "product": "C=C(S)[C@@H](OS)[C@H](C)N.C=N",
   "barrier": 2.11,
   "error": 0.03
  },
  {
   "product": "C/C(S)=C\\OSCN.CC=N",
   "barrier": 2.41,
   "error": 0.03
  },
  {
   "product": "CC(=S)[C@@H](OSCN)[C@H](C)N",
   "barrier": 2.46,
   "error": 0.03,
   "type": "[1,3] hydrogen shift"
  },
  {
   "product": "C=C(S)[C@@H](O)[C@H](C)N.NC=S",
   "barrier": 2.6,
   "error": 0.03
  },
  {
   "product": "C=C(S)/C(=C/C)OSCN.N",
   "barrier": 2.82,
   "error": 0.03,
   "type": "loss of ammonia"
  },
  {
   "product": "C=C(S)C(=O)C(C)N.NCS",
   "barrier": 2.95,
   "error": 0.09
  }
 ]
}

{
 "reactant": "C=NC(=C)/C(C)=C(\\N)C=O",
 "reactions_ev": [
  {
   "product": "C=N/C(C)=C(\\C)C(=N)C=O",
   "barrier": 1.38,
   "error": 0.03,
   "type": "[1,5] hydrogen shift"
  },
  {
   "product": "C=NC(=C)[C@@]1(C)C(=N)[C@H]1O",
   "barrier": 2.18,
   "error": 0.03
  },
  {
   "product": "C=C1NCNC(C=O)=C1C",
   "barrier": 2.23,
   "error": 0.03
  },
  {
   "product": "C=C1NCC1(C)C(=N)C=O",
   "barrier": 2.31,
   "error": 0.03
  },
  {
   "product": "CC1=NCNC(C=O)=C1C",
   "barrier": 3.19,
   "error": 0.03
  }
 ]
}

{
 "reactant": "C=Cc1csc(O)c1C",
 "reactions_ev": [
  {
   "product": "C=C/C(C=S)=C(\\C)C=O",
   "barrier": 2.88,
   "error": 0.03
  },
  {
   "product": "C=C/C(=C/S)C(C)=C=O",
   "barrier": 3.11,
   "error": 0.03
  }
 ]
}

{
 "reactant": "N#C[C@@H]1[C@H]2NN12.N=C(O)C(N)O",
 "reactions_ev": [
  {
   "product": "N=C(NC(=O)[C@@H](N)O)[C@@H]1[C@H]2NN21",
   "barrier": 0.54,
   "error": 0.04,
   "type": "addition"
  }
 ]
}

{
 "reactant": "CCC(O)(N=N)C(C)C",
 "reactions_ev": [
  {
   "product": "CCC(O)C(C)C.N#N",
   "barrier": 2.49,
   "error": 0.09,
   "type": "loss of nitrogen"
  },
  {
   "product": "CCC(N=N)=C(C)C.O",
   "barrier": 3.38,
   "error": 0.03,
   "type": "loss of water"
  },
  {
   "product": "CCC(=O)C(C)C.N=N",
   "barrier": 3.57,
   "error": 0.03
  },
  {
   "product": "CCC.CCC(=O)N=N",
   "barrier": 3.83,
   "error": 0.03
  },
  {
   "product": "CC.CC(C)C(=O)N=N",
   "barrier": 4.03,
   "error": 0.03,
   "type": "loss of ethane"
  }
 ]
}